Calculated reactions, lowest barriers found (electronic energies, gas phase; closed-shell steps only; machine-learned potential)

# C/C=C1\SC12CC2

| product | barrier (kcal/mol) | reaction energy (kcal/mol) | kind |
|---|---|---|---|
| CCC(=S)C1=CC1 | 81 ± 2 | 8 ± 1 |  |
| C=CC1=C(CC)S1 | 83 ± 2 | 1 ± 1 |  |